Calculated reactions and barriers (gas phase, electronic energies; closed-shell steps only; machine-learned potential, ±2 kcal/mol)

reactant: F/N=C1/CON[S:1][CH:2]1F
product: F[N-]/C(CO[NH+]=[S:1])=[CH:2]\F
bonds: broken S1–C2
barrier: 50.6 kcal/mol
reaction energy: 46.2 kcal/mol